Retro-[4+2] cycloaddition, calculated barrier and reaction energy (electronic energies, gas phase; products apart; closed-shell steps only; ±3 kJ/mol)

barrier, reaction energy in kJ/mol
CCO[C@@H]1NC2=N[C@H]1OCN2 → C=O.CCOC1C=NC(=N)N1: 33, -158
CC1CC2=C(N)N(CO2)C1 → C=C1OCN=C1N.C=CC: 91, -119
CC1OC(C)(C)C=CN1C → C/N=C/C=C(C)C.CC=O: 174, +84
N=C1CC(N)=C(Br)SS1 → C=C(N)C(=S)Br.N=C=S: 187, +105
CC1=CC(N)(F)C=NC1 → C#N.C=C(C)/C=C(\N)F: 239, +109
COC1=C=NOC(N)C1 → C=C(C#N)OC.NC=O: 4, -297
C/N=C(\ON)C1=CCCCC1 → C=C.C=CC(=C)/C(=N/C)ON: 288, +211
CC1=CCONC1F → C=C/C(C)=C/F.N=O: 244, +181
OSC1CCOC=C1Br → C=C.O=C/C(Br)=C/SO: 223, +117
CN1C=CCCC1(N)F → C=C(N)F.C=C/C=N/C: 290, +176